Calculated reactions, lowest barriers found (gas phase, no zero-point energy; products apart; machine-learned potential, ±0.3 kcal/mol)

product, barrier, reaction energy (kcal/mol)

C#COOCOOC
C=C=O.COOC=O	3.6	-97.5  (loss of ketene)